Calculated reactions, lowest barriers found (gas phase, no zero-point energy; products apart; closed-shell steps only; from a machine-learned potential)

**C[C@@]1(Cl)C[C@H](N)[C@H]1C=O**
- CC(Cl)(/C=C/O)CC=N: barrier 39.9 ± 0.7 kcal/mol, reaction energy 3.5 ± 0.6 kcal/mol
- CC(Cl)(C=C=O)CCN: barrier 52.4 ± 0.7 kcal/mol, reaction energy 0.9 ± 0.6 kcal/mol
- CC1(Cl)CC=C1C=O.N: barrier 55.8 ± 0.6 kcal/mol, reaction energy 18.9 ± 0.6 kcal/mol  (loss of ammonia)
- CC(C)(Cl)C(C=N)C=O: barrier 64.1 ± 2.1 kcal/mol, reaction energy -4.8 ± 0.6 kcal/mol
- C=C(C)Cl.N/C=C/C=O: barrier 67.6 ± 0.6 kcal/mol, reaction energy 12.5 ± 0.6 kcal/mol  (retro-[2+2] cycloaddition)

**C[Si](C)(C)C=O**
- C[SiH](C)C.[C-]#[O+]: barrier 47.9 ± 0.4 kcal/mol, reaction energy -1.6 ± 0.4 kcal/mol  (loss of carbon monoxide)
- C/C=[O+]\[Si-](C)C: barrier 64.7 ± 0.4 kcal/mol, reaction energy 36.0 ± 2.0 kcal/mol
- C[Si]1(C)CC1O: barrier 71.1 ± 2.0 kcal/mol, reaction energy 25.4 ± 0.4 kcal/mol
- C=[Si](C)C.[C-]#[O+].[H][H]: barrier 73.7 ± 0.4 kcal/mol, reaction energy 55.4 ± 0.4 kcal/mol
- C.C[Si](C)=C=O: barrier 90.9 ± 0.5 kcal/mol, reaction energy 36.7 ± 0.4 kcal/mol  (loss of methane)

**O=Cc1ccncc1**
- [C-]#[O+].c1ccncc1: barrier 88.8 ± 0.6 kcal/mol, reaction energy 1.9 ± 0.6 kcal/mol  (loss of carbon monoxide)
- C1=CC=NCC=1.[C-]#[O+]: barrier 118.4 ± 0.6 kcal/mol, reaction energy 91.7 ± 0.6 kcal/mol  (loss of carbon monoxide)
- O=CC1=C=CN=CC1: barrier 120.4 ± 0.6 kcal/mol, reaction energy 76.1 ± 0.6 kcal/mol

**O=C[SiH3]**
- [C-]#[O+].[SiH4]: barrier 48.2 ± 0.2 kcal/mol, reaction energy -4.5 ± 0.2 kcal/mol  (loss of carbon monoxide)
- C1O[SiH2]1: barrier 51.0 ± 0.2 kcal/mol, reaction energy -8.1 ± 0.2 kcal/mol
- OC=[SiH2]: barrier 59.2 ± 0.3 kcal/mol, reaction energy 22.8 ± 0.2 kcal/mol  ([1,3] hydrogen shift)
- O=C=[SiH2].[H][H]: barrier 67.5 ± 0.4 kcal/mol, reaction energy 30.4 ± 0.2 kcal/mol  (loss of hydrogen)